Calculated relative energies of isomers, kJ/mol (electronic energies, gas phase; best shapes found; machine-learned potential, ±1.6 kJ/mol)

isomer,energy
CSC(F)=S,0
FC(=S)CS,10
FCC(=S)S,12
FC1(S)CS1,45

isomer,energy
C[C@@H]1C(=O)[C@@](C)(O)C[C@@H]1C,0
C/C=C1\O[C@@H](C)C[C@]1(C)O,57
CC[C@@]12O[C@@H](C)C[C@]1(C)O2,82
C/C=C(\OC(C)C)C(C)=O,88
C/C=C\OC(C)CC(C)=O,99